Calculated reactions (electronic energies, gas phase; products apart; machine-learned potential, ±0.6 kcal/mol)

CC[Si@H](O)[C@H:1]([SH:2])[NH:3]C → CC[SiH](O)/[CH:1]=[N:3]/C.[SH2:2] (loss of hydrogen sulfide): broken C1–S2, N3–H4; formed S2–H4; ΔE = 15.6 kcal/mol; Ea = 28.3 kcal/mol

CC[Si@H:1](O)[C@H](S)[NH:2]C → CC[Si-:1](O)C(S)[NH2+:2]C ([1,3] hydrogen shift): broken Si1–H3; formed N2–H3; ΔE = 46.7 kcal/mol; Ea = 59.3 kcal/mol

CN[C@@H](S)[Si@H:2]([CH2:1]C)[OH:3] → CNC(S)[SiH:2]=[O:3].C[CH3:1] (loss of ethane): broken C1–Si2, O3–H4; formed C1–H4; ΔE = 46.5 kcal/mol; Ea = 68.0 kcal/mol